Computed reactant, transition state and product (gas phase, no zero-point energy; from a machine-learned potential, ±0.5 kcal/mol)

C=C(S)N(C)OC → C=C([S-])[NH+](C)OC ([1,3] hydrogen shift)

16
reactant, positions in Å
C 1.215 1.371 -0.865
C 0.092 1.160 -0.174
S -1.048 2.477 0.115
N -0.325 -0.090 0.351
C -0.378 -0.156 1.809
O 0.592 -1.108 -0.041
C 0.069 -1.744 -1.196
H 1.385 2.328 -1.333
H 1.953 0.591 -0.959
H -2.148 1.743 -0.094
H -1.017 0.643 2.171
H 0.621 -0.050 2.240
H -0.796 -1.118 2.089
H -0.010 -1.040 -2.025
H 0.780 -2.527 -1.448
H -0.908 -2.177 -0.987

16
transition state, 27.1 kcal/mol above the reactant
C 1.403 1.385 -0.470
C 0.114 1.203 -0.184
S -1.368 2.087 -0.333
N -0.389 -0.068 0.409
C -0.109 -0.174 1.842
O 0.149 -1.242 -0.174
C -0.382 -1.390 -1.488
H 1.744 2.302 -0.922
H 2.118 0.600 -0.268
H -1.554 0.506 0.141
H -0.488 0.729 2.313
H 0.965 -0.257 1.996
H -0.618 -1.052 2.227
H -0.112 -0.538 -2.111
H 0.071 -2.296 -1.876
H -1.466 -1.495 -1.449

16
product, 14.8 kcal/mol relative to the reactant
C 1.317 1.341 -0.490
C 0.005 1.266 -0.213
S -1.355 2.263 -0.344
N -0.425 -0.057 0.422
C -0.104 -0.118 1.860
O 0.104 -1.237 -0.151
C -0.335 -1.344 -1.512
H 1.713 2.245 -0.924
H 1.981 0.510 -0.301
H -1.447 -0.029 0.285
H -0.505 0.785 2.308
H 0.977 -0.147 1.946
H -0.556 -1.012 2.281
H -0.016 -0.475 -2.083
H 0.142 -2.244 -1.882
H -1.421 -1.448 -1.551

Changing bonds at start, saddle and product (Å; atoms numbered as listed): S3–H10 1.34, 1.66, 2.38; N4–H10 2.62, 1.33, 1.03


OC1CC(=S)N1 → N=C(S)CC=O

11
reactant, positions in Å
O -1.914 -0.272 -0.529
C -0.746 -0.414 0.205
C 0.597 -0.632 -0.536
C 1.074 0.627 0.183
S 2.478 1.423 0.342
N -0.160 0.826 0.713
H -1.756 0.364 -1.232
H -0.963 -1.140 0.984
H 1.151 -1.531 -0.281
H 0.524 -0.527 -1.615
H -0.441 1.461 1.443

11
transition state, 37.1 kcal/mol above the reactant
O 0.655 -1.289 0.924
C -0.092 -1.012 -0.095
C -1.087 0.077 -0.008
C 0.088 1.058 -0.140
S 0.648 1.895 1.194
N 0.689 0.698 -1.264
H 0.658 -0.507 1.534
H -0.003 -1.701 -0.922
H -1.744 0.098 -0.869
H -1.612 0.131 0.939
H 1.619 1.118 -1.311

11
product, -0.6 kcal/mol relative to the reactant
O -0.103 -1.827 1.452
C -0.155 -1.463 0.303
C -0.828 -0.183 -0.131
C 0.206 0.882 -0.403
S 1.120 1.484 0.992
N 0.386 1.300 -1.588
H 0.635 0.620 1.893
H 0.321 -2.050 -0.498
H -1.371 -0.344 -1.061
H -1.505 0.139 0.659
H 1.114 2.010 -1.637

Bond lengths, start to saddle to product (Å; atoms in order): O1–H7 0.96, 0.99, 2.59; C2–N6 1.46, 2.21, 3.39; S5–H7 4.64, 2.43, 1.34